Calculated reaction path (electronic energies, gas phase; ±0.7 kcal/mol)

CC(=O)C(=O)O/C=C/S → CC(=O)C(=O)OCC=S ([1,3] hydrogen shift)

Reactant (Å):
C 2.411 -1.841 -0.791
C 0.946 -1.594 -0.606
O 0.074 -2.386 -0.858
C 0.601 -0.206 -0.044
O 1.441 0.591 0.281
O -0.722 -0.021 0.033
C -1.150 1.190 0.554
C -2.456 1.430 0.584
S -3.214 2.876 1.211
H 2.561 -2.849 -1.160
H 2.818 -1.113 -1.491
H 2.934 -1.692 0.152
H -0.370 1.850 0.901
H -3.153 0.697 0.203
H -2.089 3.484 1.606

Transition state (Å), 56.9 kcal/mol above it:
C 2.449 -1.768 -0.372
C 0.969 -1.547 -0.332
O 0.140 -2.403 -0.506
C 0.545 -0.096 -0.059
O 1.332 0.815 -0.012
O -0.775 0.012 0.113
C -1.257 1.299 0.399
C -2.615 1.543 0.135
S -3.164 2.757 1.164
H 2.650 -2.809 -0.597
H 2.902 -1.115 -1.116
H 2.886 -1.492 0.588
H -0.548 2.086 0.160
H -3.241 0.992 -0.556
H -1.644 2.144 1.562

Product (Å), at -0.1 kcal/mol:
C 2.328 -1.823 -0.369
C 0.866 -1.512 -0.290
O -0.020 -2.307 -0.473
C 0.540 -0.050 0.060
O 1.392 0.775 0.268
O -0.771 0.174 0.099
C -1.136 1.521 0.435
C -2.612 1.643 0.243
S -3.527 2.716 1.022
H 2.457 -2.870 -0.622
H 2.802 -1.187 -1.114
H 2.805 -1.598 0.583
H -0.612 2.215 -0.228
H -3.037 0.971 -0.499
H -0.844 1.747 1.459

Changing bonds at start, saddle and product (Å; atoms numbered as listed): S9–H15 1.34, 1.69, 2.89; C7–H15 2.69, 1.49, 1.09